Computed reactions, easiest found (electronic energies, gas phase; from a machine-learned potential, ±3 kJ/mol)

Reactant: C[S+](O[B-](F)(F)F)C1=CC1
Product: C[S+](OB(F)F)[C-]1CC1F
Barrier: 130 kJ/mol
Reaction energy: 67 kJ/mol